Calculated reaction path (gas phase, electronic energies; from a machine-learned potential, ±0.6 kcal/mol)

C=CCCl.C[C+](C)C → CC(C)(C)C[CH+]CCl (addition)

22
reactant, positions in Å
C 1.36 -0.46 -1.29
C 0.61 0.48 -1.86
C -0.60 0.17 -2.69
Cl -2.04 0.99 -2.00
H 2.28 -0.21 -0.78
H 1.12 -1.51 -1.39
H 0.88 1.52 -1.79
H -0.50 0.56 -3.70
H -0.81 -0.89 -2.72
C 1.06 -0.60 1.94
C -0.15 -0.08 1.30
C -1.22 -1.00 0.91
C -0.40 1.36 1.27
H 0.74 -0.76 2.99
H 1.88 0.11 1.95
H 1.34 -1.57 1.56
H -1.95 -0.94 1.73
H -0.89 -2.03 0.82
H -1.75 -0.64 0.03
H 0.51 1.95 1.29
H -1.08 1.65 0.47
H -0.93 1.56 2.22

22
transition state, 0.9 kcal/mol above the reactant
C 1.25 -0.32 -0.97
C 0.45 0.54 -1.62
C -0.70 0.14 -2.47
Cl -2.14 1.11 -2.07
H 2.16 0.03 -0.51
H 1.12 -1.39 -1.07
H 0.64 1.61 -1.56
H -0.47 0.34 -3.52
H -0.95 -0.91 -2.36
C 1.08 -0.69 1.79
C -0.03 -0.11 0.99
C -1.16 -0.99 0.66
C -0.29 1.34 1.16
H 0.66 -0.78 2.80
H 1.95 -0.03 1.86
H 1.37 -1.68 1.46
H -1.71 -1.09 1.61
H -0.85 -1.99 0.37
H -1.85 -0.55 -0.06
H 0.62 1.93 1.13
H -1.04 1.72 0.47
H -0.69 1.43 2.18

22
product, -0.4 kcal/mol relative to the reactant
C 1.12 -0.24 -0.76
C 0.30 0.58 -1.51
C -0.78 0.12 -2.38
Cl -2.21 1.16 -2.22
H 2.06 0.17 -0.43
H 1.10 -1.31 -0.96
H 0.43 1.65 -1.44
H -0.41 0.21 -3.41
H -1.06 -0.92 -2.21
C 1.12 -0.75 1.70
C 0.11 -0.12 0.76
C -1.12 -0.97 0.59
C -0.18 1.32 1.13
H 0.63 -0.82 2.67
H 2.01 -0.13 1.82
H 1.41 -1.75 1.39
H -1.57 -1.06 1.58
H -0.88 -1.97 0.24
H -1.87 -0.52 -0.06
H 0.71 1.95 1.08
H -0.97 1.76 0.52
H -0.52 1.32 2.16

Bond lengths, start to saddle to product (Å; atoms in order): C1–C11 3.02, 2.35, 1.82